Isomers by computed energy, kcal/mol (gas phase, no zero-point energy; best shapes found; ±0.5 kcal/mol)

BC(=C=O)CNC < BC(=C)/C(O)=N/C < BC1=C(O)N(C)C1
0, 6, 13

C[C@@H]1CC[C@@H](S)C1 < CC/C(C)=C/CS < C[C@@H]1CC[C@H]1CS
0, 14, 18